[R]C=CC(=O)COC(F)(F)F ([1,3] hydrogen shift): computed barriers against R (electronic energies, gas phase; closed-shell steps only; lowest routes found; from a machine-learned potential, ±0.9 kcal/mol)

R = chloro: O=C(/C=C/Cl)COC(F)(F)F → OC(/C=C/Cl)=C/OC(F)(F)F

| R | barrier relative to R = H (kcal/mol) | reaction energy (kcal/mol) |
|---|---|---|
| tert-butyl | -2.5 | 10.1 |
| trimethylsilyl | -1.7 | 8.4 |
| chloro | -1.5 | 10.1 |
| dimethylphosphino | -0.6 | 9.8 |
| H | 0.0 | 9.1 |
| hydroxymethyl | 1.0 | 9.9 |
(R = H: 66.2 kcal/mol)